Computed reactions and their energies (electronic energies, gas phase; from a machine-learned potential, ±0.6 kcal/mol)

reactant: N#CC1=CCCC=C1O
product: N#CC1=C(O)CCC=C1
reaction energy: -6.5 kcal/mol

reactant: N#CC1=CCCC=C1O
product: N#CC1=C(O)C=CCC1
reaction energy: -6.1 kcal/mol

reactant: N#CC1=CCCC=C1O
product: N#CC1=C(O)[C@@H]2C[C@@H]2C1
reaction energy: 5.7 kcal/mol

reactant: N#CC1=CCCC=C1O
product: N=C=C=CCCC=C=O
reaction energy: 54.5 kcal/mol

reactant: N#CC1=CCCC=C1O
product: N#C/C=C/CCC=C=O
reaction energy: 16.8 kcal/mol

reactant: N#CC1=CCCC=C1O
product: N=C=C1C=CCC=C1O
reaction energy: 19.8 kcal/mol